Calculated reactions, lowest barriers found (electronic energies, gas phase; relative to separate molecules; products apart, ions in contact)

F[C@H]1C[C@]1(F)Cl.O=C=C=NSS
  O=C1/C(=N/SS)C[C@H](F)[C@@]1(F)Cl   barrier 38 ± 1 kcal/mol   reaction energy -81 ± 1 kcal/mol
  O=C1/C(=N/SS)[C@@](F)(Cl)C[C@@H]1F   barrier 40 ± 1 kcal/mol   reaction energy -80 ± 1 kcal/mol

CC1BSCO1
  BSCOC=C   barrier 42 ± 1 kcal/mol   reaction energy 28 ± 1 kcal/mol
  CC1[BH2-][S+]=CO1   barrier 52 ± 1 kcal/mol   reaction energy 16 ± 1 kcal/mol
  C=[S+][BH-]1OC1C   barrier 58 ± 1 kcal/mol   reaction energy 34 ± 1 kcal/mol
  C=O.CCB=S   barrier 61 ± 1 kcal/mol   reaction energy 7 ± 1 kcal/mol
  C=CBSCO   barrier 64 ± 1 kcal/mol   reaction energy 10 ± 1 kcal/mol
  COC(C)B=S   barrier 65 ± 1 kcal/mol   reaction energy 3 ± 1 kcal/mol

C=C(C)[C@H](OC)[C@@](C)(N)Br
  C=C(C)C(OC)C(C)=[NH2+].[Br-]   barrier 20 ± 1 kcal/mol   reaction energy 4 ± 1 kcal/mol
  C=O.CC(C)=CC(C)(N)Br   barrier 53 ± 1 kcal/mol   reaction energy 11 ± 1 kcal/mol
  CC(=N)Br.COC=C(C)C   barrier 56 ± 1 kcal/mol   reaction energy 17 ± 1 kcal/mol
  C=C(N)Br.COC=C(C)C   barrier 61 ± 1 kcal/mol   reaction energy 26 ± 1 kcal/mol

NC1(F)N=CCN1
  F.NC1=NCC=N1   barrier 26 ± 1 kcal/mol   reaction energy 3 ± 1 kcal/mol
  Fc1ncc[nH]1.N   barrier 54 ± 1 kcal/mol   reaction energy 4 ± 1 kcal/mol
  FC1=NCC=N1.N   barrier 55 ± 1 kcal/mol   reaction energy 15 ± 1 kcal/mol

C/C(O)=C(\[SiH3])SCN1CC1
  C=NCCC(C)(O)C([SiH3])=S   barrier 53 ± 1 kcal/mol   reaction energy -8 ± 1 kcal/mol
  CC(=O)C([SiH3])=S.CN1CC1   barrier 64 ± 1 kcal/mol   reaction energy 24 ± 1 kcal/mol
  C[C@]1(O)[C@H]2CN2CS[C@H]1[SiH3]   barrier 106 ± 1 kcal/mol   reaction energy -5 ± 1 kcal/mol

CCSC(/C=C/N)NC
  CC=S.CN/C=C\CN   barrier 41 ± 1 kcal/mol   reaction energy 22 ± 1 kcal/mol
  C=S.CN/C=C\C(C)N   barrier 94 ± 1 kcal/mol   reaction energy 26 ± 1 kcal/mol

CC(CS)C(C)(O)O
  CC(=O)C(C)CS.O   barrier 45 ± 1 kcal/mol   reaction energy 6 ± 1 kcal/mol
  C=C(O)C(C)CS.O   barrier 68 ± 1 kcal/mol   reaction energy 18 ± 1 kcal/mol
  C=S.CCC(C)(O)O   barrier 78 ± 1 kcal/mol   reaction energy 26 ± 1 kcal/mol
  CC(=O)O.CCCS   barrier 80 ± 1 kcal/mol   reaction energy -2 ± 1 kcal/mol
  C.CC(CS)C(=O)O   barrier 81 ± 1 kcal/mol   reaction energy -5 ± 1 kcal/mol
  CCC(S)C(C)(O)O   barrier 86 ± 1 kcal/mol   reaction energy -1 ± 1 kcal/mol

CC(F)OONON(C)S
  CC(O)F.CN(S)ON=O   barrier 15 ± 2 kcal/mol   reaction energy -57 ± 1 kcal/mol